Computed activation energies (electronic energies, gas phase; from a machine-learned potential)

Reactions of C=C(BO)C=N
- C=C=CNBO: barrier 211 ± 2 kJ/mol  ([1,3] shift of a group)
- OBC1=CNC1: barrier 219 ± 2 kJ/mol  (ring closure (ring of 4))
- N=CC1CB1O: barrier 291 ± 2 kJ/mol
- C#N.C=CBO: barrier 408 ± 9 kJ/mol  (loss of hydrogen cyanide)